Isomers, calculated energies in kcal/mol (electronic energies, gas phase; best shapes found; from a machine-learned potential, ±0.7 kcal/mol)

| isomer | energy |
|---|---|
| NC1CC2(CS1)OCCO2 | 0.0 |
| C=CO[C@]1(O)CS[C@H](N)C1 | 8.0 |
| CC1(CSC=N)OCCO1 | 10.6 |
| N=CCC1(CS)OCCO1 | 14.3 |
| N/C=C/C1(CS)OCCO1 | 15.4 |
| NC1CC(OCCO)=CS1 | 16.3 |
| [S-]C1CC2(C[NH2+]1)OCCO2 | 26.6 |

---

| isomer | energy |
|---|---|
| C[C@@H]1C[C@@H](Cl)[C@H](O)CS1 | 0.0 |
| C[C@H]1SC[C@@H](O)[C@@H]1CCl | 6.0 |
| CC(CCCl)SCC=O | 17.3 |
| CS[C@H](C)[C@H](C=O)CCl | 19.3 |

---

| isomer | energy |
|---|---|
| O=CC(=O)SN(Cl)Br | 0.0 |
| Cl/N=[S+]\[C-]1OOC1Br | 84.0 |
| ClN(Br)SC1=COO1 | 85.3 |

---

| isomer | energy |
|---|---|
| CC1=CNC(=O)C1(C)N | 0.0 |
| C[C@]12CNC(=O)[C@@]1(C)N2 | 11.8 |
| CC1=CN=C(O)C1(C)N | 13.3 |
| C/C(N)=C(C)\C=N/C=O | 22.4 |

---

| isomer | energy |
|---|---|
| C/C=C(\C(C)=N)C(C)(C)O | 0.0 |
| C/C=C(/C(C)=N)C(C)(C)O | 3.9 |
| C=C/C(=C(/C)N)C(C)(C)O | 6.2 |
| CC(C)(O)C1=CCC1(C)N | 10.4 |

---

| isomer | energy |
|---|---|
| C[C@]12O[C@@](C)(F)C[C@@]1(C)S2 | 0.0 |
| CC1=C[C@](C)(F)O[C@]1(C)S | 1.3 |
| CC(=S)/C(C)=C\C(C)(O)F | 13.7 |
| C=C(S)/C(C)=C\C(C)(O)F | 19.4 |
| C=C(F)/C=C(/C)C(C)(O)S | 28.0 |